Easiest reactions found, calculated (gas phase, no zero-point energy; relative to the pair in contact; products in contact; closed-shell steps only)

reactant: C=C[O-].CC(=O)C=O
product: C=C([O-])C=O.C=CO
reaction energy: 4.7 ± 0.3 kcal/mol
barrier: 14.1 ± 0.3 kcal/mol

reactant: O=CC(F)(F)F.O=[N+]=O
product: N#[O+].[O-]/[O+]=C\C(F)(F)F
reaction energy: 45.6 ± 0.6 kcal/mol
barrier: 55.8 ± 0.7 kcal/mol

reactant: O=CC(F)(F)F.O=[N+]=O
product: O=[N+]1OC(F)C(F)(F)O1
reaction energy: 20.7 ± 0.6 kcal/mol
barrier: 57.4 ± 0.6 kcal/mol

reactant: O=CC(F)(F)F.O=[N+]=O
product: O=CO[N+](=O)C(F)(F)F
reaction energy: -5.7 ± 0.6 kcal/mol
barrier: 58.7 ± 0.6 kcal/mol

reactant: [NH4+].c1coc(-c2cccs2)c1
product: C1=C/C(=C2\CC=CO2)[S+]=C1.N
reaction energy: 10.2 ± 0.8 kcal/mol
barrier: 15.5 ± 0.8 kcal/mol

reactant: [NH4+].c1coc(-c2cccs2)c1
product: C1=C[S+]=C(c2ccco2)C1.N
reaction energy: 12.8 ± 0.8 kcal/mol
barrier: 16.8 ± 0.8 kcal/mol

reactant: C=[NH2+].NCc1ccco1
product: C=N.[NH3+]Cc1ccco1
reaction energy: -3.1 ± 0.6 kcal/mol
barrier: 0.6 ± 0.6 kcal/mol

reactant: C=[NH2+].NCc1ccco1
product: CN.[NH2+]=Cc1ccco1
reaction energy: -9.3 ± 0.6 kcal/mol
barrier: 25.9 ± 0.7 kcal/mol

reactant: N#CC=O.[Br-]
product: O=CBr.[C-]#N
reaction energy: 24.4 ± 0.4 kcal/mol
barrier: 31.3 ± 0.4 kcal/mol

reactant: N#CC=O.[Br-]
product: C#N.[Br-].[C-]#[O+]
reaction energy: -6.6 ± 0.4 kcal/mol
barrier: 34.7 ± 0.3 kcal/mol

reactant: N#CCC=O.[C-]#N
product: N#CCC([O-])C#N
reaction energy: -5.1 ± 0.5 kcal/mol
barrier: 2.1 ± 0.5 kcal/mol

reactant: N#CCC=O.[C-]#N
product: C#N.N#C/C=C\[O-]
reaction energy: -15.1 ± 0.5 kcal/mol
barrier: 3.5 ± 0.5 kcal/mol

reactant: N#CCC=O.[C-]#N
product: C#N.N#CC[C-]=O
reaction energy: 23.0 ± 0.5 kcal/mol
barrier: 24.0 ± 0.5 kcal/mol

reactant: CN(C)c1ccco1.[Cl-]
product: CCl.C[N-]c1ccco1
reaction energy: 37.1 ± 0.6 kcal/mol
barrier: 45.0 ± 0.6 kcal/mol

reactant: CN(C)c1ccco1.[Cl-]
product: CN(C)/C([O-])=C/C=C/Cl
reaction energy: 22.4 ± 0.6 kcal/mol
barrier: 47.1 ± 0.6 kcal/mol

reactant: CN(C)c1ccco1.[Cl-]
product: CN(C)C#C/C=C\[O-].Cl
reaction energy: 58.3 ± 0.7 kcal/mol
barrier: 58.9 ± 0.7 kcal/mol

reactant: CP(C)c1ccco1.C[O-]
product: CO.CP(C)c1c[c-]co1
reaction energy: 1.9 ± 0.7 kcal/mol
barrier: 3.2 ± 0.7 kcal/mol

reactant: CP(C)c1ccco1.C[O-]
product: CO.CP(C)c1[c-]cco1
reaction energy: 2.5 ± 0.7 kcal/mol
barrier: 4.6 ± 0.7 kcal/mol

reactant: CP(C)c1ccco1.C[O-]
product: CO.[CH2-]P(C)c1ccco1
reaction energy: 7.8 ± 0.7 kcal/mol
barrier: 8.4 ± 0.7 kcal/mol